[1,3] hydrogen shift: 15 computed examples (gas phase, no zero-point energy; closed-shell steps only)

(barrier, reaction energy; kcal/mol)
CN(C)C1CC(=O)N1>>C[NH+](C)C1CC([O-])=N1  50 ± 1  33 ± 1
CS(=O)C1CNC1=O>>C[S+](O)C1=C([O-])NC1  51 ± 1  26 ± 1
CC1=CN(P)/C1=N/SN>>CC1=CN([PH-])C1/N=[S+]/N  53 ± 2  32 ± 2
O=C1N[C@@H]([SiH3])[C@H]1[N+](=O)[O-]>>O=C1NC([SiH3])/C1=[N+](\[O-])O  60 ± 1  13 ± 1
CC(Cl)/C(O)=C(\F)Br>>C[C@@H](Cl)C(=O)[C@H](F)Br  61 ± 1  -10 ± 1
O=C1CC(S)N1>>OC1=NC(S)C1  64 ± 1  16 ± 1
C#CC[C@@H]1NC(=O)[C@H]1CCl>>C#CC[C@@H]1N=C(O)[C@H]1CCl  64 ± 1  16 ± 1
CC(=O)[C@@H]1C(=O)N[C@H]1CF>>CC(=O)[C@@H]1C(O)=N[C@H]1CF  65 ± 1  17 ± 1
CC(=O)N[C@@H]1NC(=O)[C@H]1S(C)(=O)=O>>CC(=O)[NH2+][C@@H]1N=C([O-])[C@H]1S(C)(=O)=O  68 ± 1  51 ± 1
CS(=O)(=O)[C@@H]1NC(=O)[C@@H]1CF>>CS(=O)(=O)[C@@H]1N=C(O)[C@@H]1CF  69 ± 1  15 ± 1
NC(=O)[C@@H]1C(=O)N[C@@H]1CCO>>NC(=O)[C@@H]1C(O)=N[C@@H]1CCO  69 ± 1  20 ± 1
CCO/C(=C/O)C(C)=O>>C=C(O)/C(=C\O)OCC  70 ± 1  18 ± 1
O=C[C@@H]1C(=O)N[C@H]1C(F)F>>O=CC1=C(O)NC1C(F)F  80 ± 1  22 ± 1
O=C1CC(C(F)(F)F)N1>>OC1=CC(C(F)(F)F)N1  89 ± 1  31 ± 1
COC1CNC1=O>>COC1=C(O)NC1  93 ± 1  32 ± 1